Lowest calculated barriers found (gas phase, electronic energies; products apart; closed-shell steps only; from a machine-learned potential)

**COc1ccc(CC(=O)Cl)cc1**
1. COc1ccc(C(Cl)C=O)cc1; ΔE 12.8 ± 0.8 kcal/mol   barrier 65.9 ± 0.8 kcal/mol
2. COc1ccc(/C=C(/O)Cl)cc1; ΔE 17.8 ± 0.8 kcal/mol   barrier 73.0 ± 0.8 kcal/mol  ([1,3] hydrogen shift)

* * *

**O=C(Cl)CC1CCC1**
1. Cl.O=C=CC1CCC1; ΔE 29.0 ± 0.6 kcal/mol   barrier 44.0 ± 0.6 kcal/mol  (loss of hydrogen chloride)
2. C=C.C=CCC(=O)Cl; ΔE 23.9 ± 0.6 kcal/mol   barrier 68.2 ± 2.1 kcal/mol  (retro-[2+2] cycloaddition)
3. C1=CCC1.C=C(O)Cl; ΔE 49.0 ± 0.6 kcal/mol   barrier 68.9 ± 0.6 kcal/mol
4. O/C(Cl)=C/C1CCC1; ΔE 19.4 ± 0.6 kcal/mol   barrier 76.9 ± 0.6 kcal/mol  ([1,3] hydrogen shift)
5. ClC1CCCC1.[C-]#[O+]; ΔE -9.2 ± 0.6 kcal/mol   barrier 78.2 ± 0.6 kcal/mol  (loss of carbon monoxide)
6. CC/C=C/CC(=O)Cl; ΔE -3.9 ± 0.6 kcal/mol   barrier 79.0 ± 2.1 kcal/mol
7. C=CC(C)CC(=O)Cl; ΔE -3.9 ± 0.6 kcal/mol   barrier 79.0 ± 2.1 kcal/mol
8. ClCC1CCC1.[C-]#[O+]; ΔE 11.5 ± 0.6 kcal/mol   barrier 79.9 ± 0.6 kcal/mol  (loss of carbon monoxide)
9. C=CCCCC(=O)Cl; ΔE -3.0 ± 0.6 kcal/mol   barrier 85.3 ± 0.6 kcal/mol
10. O=CC[C@@H]1CC[C@@H]1Cl; ΔE 9.3 ± 0.6 kcal/mol   barrier 85.7 ± 0.6 kcal/mol
11. O=CC[C@H]1C[C@@H](Cl)C1; ΔE 10.1 ± 0.6 kcal/mol   barrier 89.6 ± 0.6 kcal/mol
12. O[C@@]1(Cl)C[C@@H]2CC[C@@H]21; ΔE 20.6 ± 0.6 kcal/mol   barrier 95.7 ± 0.6 kcal/mol

* * *

**COCCC(=O)Cl**
1. COCC=C=O.Cl; ΔE 28.4 ± 0.5 kcal/mol   barrier 43.8 ± 0.5 kcal/mol  (loss of hydrogen chloride)
2. Cl.O=C1CCOC1; ΔE 6.6 ± 0.5 kcal/mol   barrier 60.0 ± 0.5 kcal/mol  (loss of hydrogen chloride)
3. COC/C=C(\O)Cl; ΔE 16.6 ± 0.5 kcal/mol   barrier 78.5 ± 0.5 kcal/mol  ([1,3] hydrogen shift)
4. COCCCl.[C-]#[O+]; ΔE 11.8 ± 0.5 kcal/mol   barrier 83.5 ± 0.5 kcal/mol  (loss of carbon monoxide)
5. COCC(=O)CCl; ΔE 11.1 ± 0.5 kcal/mol   barrier 87.7 ± 0.5 kcal/mol

* * *

**O=C(Cl)Cc1cccs1**
1. Cl.O=C=Cc1cccs1; ΔE 26.2 ± 0.6 kcal/mol   barrier 46.2 ± 0.6 kcal/mol  (loss of hydrogen chloride)
2. O=CC(Cl)c1cccs1; ΔE 12.9 ± 0.6 kcal/mol   barrier 65.2 ± 0.6 kcal/mol
3. O=C(Cl)/C=C\C=C/C=S; ΔE 32.1 ± 0.7 kcal/mol   barrier 66.5 ± 0.7 kcal/mol
4. O/C(Cl)=C/c1cccs1; ΔE 15.9 ± 0.6 kcal/mol   barrier 71.9 ± 0.6 kcal/mol  ([1,3] hydrogen shift)

* * *

**O=C(Cl)CB(O)O**
1. C=C(Cl)OB(O)O; ΔE -0.4 ± 0.5 kcal/mol   barrier 41.7 ± 0.5 kcal/mol  ([1,3] shift of a group)
2. Cl.O=C=CB(O)O; ΔE 20.3 ± 0.5 kcal/mol   barrier 43.7 ± 0.5 kcal/mol  (loss of hydrogen chloride)
3. C=C(O)Cl.O=BO; ΔE 49.0 ± 0.5 kcal/mol   barrier 44.7 ± 0.5 kcal/mol
4. OB(O)/C=C(\O)Cl; ΔE 12.9 ± 0.5 kcal/mol   barrier 71.1 ± 0.5 kcal/mol  ([1,3] hydrogen shift)

* * *

**O=C(O)CCC(=O)Cl**
1. Cl.O=C1CCC(=O)O1; ΔE 6.2 ± 0.6 kcal/mol   barrier 40.1 ± 0.6 kcal/mol  (loss of hydrogen chloride)
2. Cl.O=C=CCC(=O)O; ΔE 30.3 ± 0.6 kcal/mol   barrier 48.1 ± 0.6 kcal/mol  (loss of hydrogen chloride)
3. OC1(O)CC=C(Cl)O1; ΔE 29.4 ± 0.6 kcal/mol   barrier 52.0 ± 0.6 kcal/mol
4. O=C1CCC(O)(Cl)O1; ΔE 5.9 ± 0.6 kcal/mol   barrier 56.3 ± 0.6 kcal/mol
5. OC1=CCC(O)(Cl)O1; ΔE 34.4 ± 0.6 kcal/mol   barrier 62.3 ± 0.6 kcal/mol
6. O=C(Cl)CC=C(O)O; ΔE 26.0 ± 0.6 kcal/mol   barrier 74.2 ± 0.6 kcal/mol  ([1,3] hydrogen shift)
7. CCC(=O)Cl.O=C=O; ΔE -5.2 ± 0.6 kcal/mol   barrier 82.3 ± 0.6 kcal/mol  (loss of carbon dioxide)